[1,3] shift of a group, calculated reaction energy and barrier (gas phase, electronic energies; closed-shell steps only)

(reaction energy, barrier; kcal/mol)
NC/N=C(\N)CN → C=NC(N)(N)CN: 9.2 ± 0.5, 69.1 ± 0.5
ClCOC1=CC(Cl)C1 → ClCOC1(Cl)C=CC1: 2.5 ± 0.6, 37.8 ± 0.6
C/C(Br)=C(/F)C#CCN → CC(Br)=C=C=C(F)CN: 7.9 ± 0.6, 73.0 ± 0.6
CC(C)SC(=O)C(=O)F → CC(C)OC(=S)C(=O)F: 9.1 ± 0.6, 56.4 ± 0.6
CC(C)=C(S)CCl → C=C(S)C(C)(C)Cl: -0.8 ± 0.5, 48.6 ± 0.5
C=C(C)C1=CCCC1F → C=C[C@]1(C(=C)C)C[C@@H]1F: 33.8 ± 0.6, 73.9 ± 2.1
C#COPO → O=C=CPO: -26.3 ± 0.4, 40.7 ± 0.3
C#COC(F)(F)Cl → O=C=CC(F)(F)Cl: -38.4 ± 0.5, 78.9 ± 0.5
C=C(CCS)C(N)SC → C=C(CCS)C([S-])[NH2+]C: 23.0 ± 0.6, 73.3 ± 0.6
O=C=CC(F)=S → O=C(F)C=C=S: -6.8 ± 0.4, 23.0 ± 0.4
CCN(/C(N)=C/O)N(C)C → CCC(O)/C(N)=N/N(C)C: -23.0 ± 0.7, 71.9 ± 0.7
CC=C=C(C)C(C)(C)F → C/C=C(\F)C(C)=C(C)C: -8.9 ± 0.6, 57.1 ± 0.6
COSC#CC(C)F → COC(=C=S)C(C)F: -18.2 ± 0.6, 52.4 ± 0.6
C=C1OCCC1S → SCC1=CCCO1: 0.3 ± 0.5, 59.9 ± 2.1
CNC=C=CC(C)C → C/C(C=N)=C\C(C)C: -26.8 ± 0.6, 77.1 ± 0.6